Computed reactant, transition state and product (gas phase, electronic energies; ±2 kJ/mol)

NC1(C[SiH3])CCC1 → C=C1CCC1.N[SiH3]

20
reactant, positions in Å
N 0.80 -0.65 -1.43
C 0.41 -0.01 -0.18
C -0.90 0.74 -0.42
Si -2.20 -0.30 -1.29
C 1.44 0.84 0.62
C 0.93 0.16 1.91
C 0.33 -0.96 1.03
H 0.92 0.03 -2.16
H 1.68 -1.13 -1.32
H -0.71 1.64 -1.02
H -1.30 1.10 0.53
H -1.94 -0.40 -2.74
H -3.51 0.36 -1.12
H -2.28 -1.65 -0.71
H 1.36 1.93 0.54
H 2.46 0.53 0.38
H 0.16 0.75 2.40
H 1.68 -0.13 2.64
H 1.03 -1.78 0.91
H -0.65 -1.36 1.29

20
transition state, 209 kJ/mol above the reactant
N 0.23 -0.49 -1.52
C 0.08 0.24 0.22
C -1.19 0.84 0.07
Si -1.58 -0.61 -1.69
C 1.38 0.95 0.54
C 1.31 0.24 1.91
C 0.36 -0.81 1.28
H 0.59 0.33 -2.00
H 0.77 -1.29 -1.86
H -1.21 1.89 -0.22
H -1.98 0.54 0.74
H -1.50 -1.53 -2.88
H -2.48 0.42 -2.27
H -2.14 -1.51 -0.67
H 1.36 2.04 0.52
H 2.23 0.59 -0.04
H 0.80 0.84 2.65
H 2.25 -0.13 2.32
H 0.93 -1.66 0.89
H -0.49 -1.17 1.86

20
product, 24 kJ/mol relative to the reactant
N 0.34 -0.88 -2.25
C -0.18 0.83 0.70
C -1.27 1.34 0.16
Si -1.27 -1.46 -2.14
C 1.24 1.33 0.89
C 1.37 0.33 2.07
C 0.10 -0.40 1.55
H 0.62 -0.10 -1.67
H 1.10 -1.53 -2.39
H -1.25 2.30 -0.35
H -2.22 0.83 0.21
H -1.39 -2.58 -3.09
H -2.20 -0.38 -2.52
H -1.69 -1.95 -0.81
H 1.37 2.39 1.10
H 1.89 1.05 0.06
H 1.18 0.81 3.03
H 2.28 -0.26 2.13
H 0.35 -1.26 0.93
H -0.66 -0.69 2.26

Changing bonds at start, saddle and product (Å; atoms numbered as listed): N1-C2 1.45, 1.88, 3.44; C3-Si4 1.88, 2.31, 3.62; N1-Si4 3.02, 1.83, 1.71


C=C1C=C=NC/C1=N/C → C=NC1=C(C)C=C=NC1 ([1,5] hydrogen shift)

17
reactant, positions in Å
C -1.32 -1.31 0.24
C -0.31 -0.52 0.67
C 0.10 -0.52 2.09
C 1.16 0.28 2.21
N 1.83 1.10 1.57
C 0.84 1.78 0.67
C 0.29 0.60 -0.14
N 0.47 0.67 -1.40
C 0.11 -0.42 -2.29
H -1.76 -1.19 -0.73
H -1.75 -2.05 0.90
H -0.51 -0.91 2.89
H 1.35 2.47 0.00
H 0.07 2.28 1.25
H -0.91 -0.30 -2.63
H 0.76 -0.37 -3.16
H 0.21 -1.41 -1.83

17
transition state, 155 kJ/mol above the reactant
C -0.91 -1.49 -0.10
C -0.32 -0.40 0.58
C -0.03 -0.43 2.03
C 1.01 0.37 2.25
N 1.77 1.18 1.70
C 0.93 1.84 0.65
C 0.26 0.69 -0.13
N 0.58 0.60 -1.41
C -0.06 -0.31 -2.19
H -1.85 -1.34 -0.63
H -0.87 -2.45 0.41
H -0.72 -0.81 2.77
H 1.58 2.40 -0.01
H 0.17 2.49 1.09
H -1.14 -0.22 -2.31
H 0.46 -0.57 -3.10
H -0.22 -1.38 -1.29

17
product, 14 kJ/mol relative to the reactant
C -0.57 -1.88 -0.09
C -0.08 -0.61 0.51
C -0.26 -0.36 1.98
C 0.68 0.49 2.35
N 1.58 1.21 1.89
C 1.08 1.65 0.56
C 0.49 0.42 -0.16
N 0.69 0.46 -1.56
C -0.34 0.50 -2.30
H -1.66 -1.98 0.02
H -0.12 -2.73 0.42
H -1.19 -0.57 2.49
H 1.92 2.03 -0.00
H 0.32 2.44 0.62
H -1.36 0.53 -1.89
H -0.21 0.52 -3.38
H -0.34 -1.95 -1.15

Changing bonds at start, saddle and product (Å; atoms numbered as listed): C9-H17 1.09, 1.40, 2.71; C1-H17 2.58, 1.38, 1.09